[R]CC(=O)O with hydrogen cyanide (addition): calculated barriers for 23 substituents R (gas phase, no zero-point energy; relative to separate molecules; lowest routes found)

R = carbamoyl: C#N.NC(=O)CC(=O)O → N=COC(=O)CC(N)=O

| R | barrier (eV) | reaction energy (eV) |
|---|---|---|
| allyl | 1.02 ± 0.03 | -0.15 ± 0.03 |
| bromo | 0.99 ± 0.02 | -0.14 ± 0.02 |
| methylthio | 1.00 ± 0.02 | -0.15 ± 0.02 |
| methylsulfonyl | 0.99 ± 0.03 | -0.12 ± 0.03 |
| carbamoyl | 1.03 ± 0.03 | -0.05 ± 0.03 |
| propargyl | 1.02 ± 0.03 | -0.12 ± 0.03 |
| trifluoromethyl | 1.00 ± 0.03 | -0.07 ± 0.03 |
| methoxymethyl | 0.99 ± 0.03 | -0.16 ± 0.03 |
| cyclobutyl | 1.00 ± 0.03 | -0.09 ± 0.03 |
| carboxymethyl | 0.95 ± 0.03 | -0.24 ± 0.03 |
| silyl | 1.00 ± 0.02 | -0.16 ± 0.02 |
| 4-fluorophenyl | 0.99 ± 0.04 | -0.10 ± 0.04 |
| 2-hydroxyethyl | 1.07 ± 0.03 | -0.05 ± 0.03 |
| formyl | 1.02 ± 0.02 | -0.07 ± 0.02 |
| ethyl | 1.01 ± 0.02 | -0.18 ± 0.02 |
| 2-oxopropyl | 1.15 ± 0.03 | -0.15 ± 0.03 |
| oxiranyl | 1.01 ± 0.03 | -0.16 ± 0.03 |
| vinyl | 1.00 ± 0.02 | -0.15 ± 0.02 |
| cyclopropyl | 0.99 ± 0.03 | -0.15 ± 0.03 |
| fluoromethyl | 1.00 ± 0.02 | -0.13 ± 0.02 |
| trifluoromethoxy | 0.99 ± 0.03 | -0.13 ± 0.03 |
| H | 1.00 ± 0.02 | -0.17 ± 0.02 |
| dimethylamino | 1.09 ± 0.03 | -0.10 ± 0.03 |